Easiest reactions found, calculated (gas phase, no zero-point energy; relative to separate molecules; closed-shell steps only; machine-learned potential)

reactant: Cc1coc(Br)c1.FC1(Cl)COC1
product: Cc1cc(Br)oc1CC(F)(Cl)CO
barrier: 55.2 ± 0.9 kcal/mol
reaction energy: -43.3 ± 0.9 kcal/mol

reactant: Cc1coc(Br)c1.FC1(Cl)COC1
product: CC1=C[C@](Br)([C@@H]2OC[C@]2(F)Cl)OC1
barrier: 57.9 ± 0.9 kcal/mol
reaction energy: -16.1 ± 0.9 kcal/mol

reactant: Cc1coc(Br)c1.FC1(Cl)COC1
product: CC1=C[C@H](Br)O[C@H]1[C@@H]1OC[C@@]1(F)Cl
barrier: 59.0 ± 0.9 kcal/mol
reaction energy: -16.4 ± 0.9 kcal/mol

reactant: Cc1coc(Br)c1.FC1(Cl)COC1
product: CC1=C[C@H](Br)O[C@H]1[C@H]1OC[C@]1(F)Cl
barrier: 60.6 ± 0.9 kcal/mol
reaction energy: -17.3 ± 0.9 kcal/mol

reactant: Cc1coc(Br)c1.FC1(Cl)COC1
product: CC1=C[C@](Br)([C@@H]2OC[C@@]2(F)Cl)OC1
barrier: 62.1 ± 0.9 kcal/mol
reaction energy: -17.2 ± 0.9 kcal/mol

reactant: Cc1coc(Br)c1.FC1(Cl)COC1
product: CC1=C[C@]2(Br)C[C@](F)(Cl)CO[C@H]1O2
barrier: 65.6 ± 2.2 kcal/mol
reaction energy: -39.4 ± 0.9 kcal/mol

reactant: Cc1coc(Br)c1.FC1(Cl)COC1
product: C=C1C=C(Br)O[C@H]1OC[C@@](C)(F)Cl
barrier: 72.2 ± 2.2 kcal/mol
reaction energy: -24.2 ± 0.9 kcal/mol

reactant: NC#CC1CNCO1
product: NC=C=CCNC=O
barrier: 48.0 ± 0.6 kcal/mol
reaction energy: -22.2 ± 0.6 kcal/mol

reactant: NC#CC1CNCO1
product: N=C=C=CCNCO
barrier: 55.8 ± 0.6 kcal/mol
reaction energy: 9.5 ± 0.6 kcal/mol

reactant: NC#CC1CNCO1
product: NC1=C=CCNCO1
barrier: 60.6 ± 0.6 kcal/mol
reaction energy: 0.8 ± 0.6 kcal/mol

reactant: NC#CC1CNCO1
product: C=NCC(O)C#CN
barrier: 65.9 ± 0.6 kcal/mol
reaction energy: 6.7 ± 0.6 kcal/mol

reactant: NC#CC1CNCO1
product: N=C=CC1CNCO1
barrier: 74.2 ± 0.6 kcal/mol
reaction energy: -12.1 ± 0.6 kcal/mol

reactant: NC#CC1CNCO1
product: NC#C/C=C/NCO
barrier: 78.0 ± 0.6 kcal/mol
reaction energy: -0.2 ± 0.6 kcal/mol